Lowest calculated barriers found (gas phase, no zero-point energy; reactants and products apart; closed-shell steps only; from a machine-learned potential)

Reactions of C/C=C\C1CC1.CN

| product | barrier (kcal/mol) | reaction energy (kcal/mol) | kind |
|---|---|---|---|
| CNC(C)CC1CC1 | 56.9 ± 0.6 | -17.8 ± 0.6 | addition |


Reactions of C/C=C\NC(C)=O.CS

| product | barrier (kcal/mol) | reaction energy (kcal/mol) | kind |
|---|---|---|---|
| C/C=C\NC(C)(O)SC | 34.6 ± 0.6 | 5.4 ± 0.6 | addition |
| CCC(NC(C)=O)SC | 39.2 ± 0.7 | -21.5 ± 0.6 | addition |
| C/C=C\N.CSC(C)=O | 40.1 ± 0.6 | 5.0 ± 0.6 |  |
| CSC(C)CNC(C)=O | 61.6 ± 0.7 | -21.4 ± 0.6 | addition |
| C.CC(=O)N/C=C\CS | 84.9 ± 2.1 | -4.0 ± 0.6 |  |


Reactions of C/C=C/OC(F)(F)F.CCO

| product | barrier (kcal/mol) | reaction energy (kcal/mol) | kind |
|---|---|---|---|
| CCOC(CC)OC(F)(F)F | 57.2 ± 0.8 | -24.7 ± 0.8 | addition |


Reactions of C=C/C=C(/C)C(C)(C)N

| product | barrier (kcal/mol) | reaction energy (kcal/mol) | kind |
|---|---|---|---|
| C/C=C\[C@]1(C)C[C@]1(C)N | 63.8 ± 0.6 | 7.1 ± 0.6 |  |
| CC1=CCCCC1(C)N | 96.0 ± 0.7 | -21.4 ± 0.6 |  |
| C=C/C=C/C.CC(C)=N | 99.2 ± 0.6 | 12.4 ± 0.6 |  |


Reactions of Nc1ccc(/C=C/C=C/F)cc1

| product | barrier (kcal/mol) | reaction energy (kcal/mol) | kind |
|---|---|---|---|
| NC1=C[C@H]2C(=C[C@@H]2/C=C/F)C=C1 | 61.2 ± 0.8 | 48.5 ± 0.8 | ring closure (ring of 4) |


Reactions of C#[N+][O-].C=C(C)B(O)O

| product | barrier (kcal/mol) | reaction energy (kcal/mol) | kind |
|---|---|---|---|
| CC1(B(O)O)C=NOC1 | 14.4 ± 0.6 | -39.3 ± 0.7 | [3+2] cycloaddition |
| C=C(C)B(O)O/C=N\O | 30.9 ± 0.6 | -24.9 ± 0.6 | addition |


Reactions of C=C/C=C/C(=O)O.c1ccncc1

| product | barrier (kcal/mol) | reaction energy (kcal/mol) | kind |
|---|---|---|---|
| O=C(O)[C@H]1C=CC[C@H]2C=NC=C[C@H]21 | 35.3 ± 1.0 | -5.7 ± 0.9 | [4+2] cycloaddition |


Reactions of C=C/C=C/CF.C=CC=C

| product | barrier (kcal/mol) | reaction energy (kcal/mol) | kind |
|---|---|---|---|
| C=C[C@H]1CC=CC[C@@H]1CF | 22.1 ± 0.7 | -39.6 ± 0.7 | [4+2] cycloaddition |
| C=C[C@H]1CC=C[C@H](CF)C1 | 23.3 ± 0.7 | -40.5 ± 0.7 | [4+2] cycloaddition |
| FC/C=C/C1CC=CCC1 | 23.3 ± 0.7 | -40.3 ± 0.7 | [4+2] cycloaddition |
| C=C[C@H]1CC=C[C@@H](CF)C1 | 23.9 ± 0.7 | -40.6 ± 0.7 | [4+2] cycloaddition |